Computed reactions and their energies (gas phase, no zero-point energy; products apart; closed-shell steps only; ±1.6 kJ/mol)

product, reaction energy (kJ/mol)

**OCC1(O)OCC=C1O**
O=C(CO)/C(O)=C\CO	30
OC[C@@]12OCC[C@]1(O)O2	59
O[C@@]12CCO[C@]1(O)CO2	17
O/C=C(O)/C(O)=C\CO	47
CO.Oc1ccoc1O	103  (loss of methanol)


**CCC1=CBCC1C**
B/C=C(/CC)C(=C)C	119
CC1CBCC12CC2	70